Easiest reactions found, calculated (gas phase, electronic energies; reactants and products apart; closed-shell steps only)

Reactant: C[Si@@H]1NC[C@H]1F
Product: C=CF.C[SiH]=N
Barrier: 2.44 ± 0.02 eV
Reaction energy: +1.62 ± 0.02 eV

Reactant: C[Si@@H]1NC[C@H]1F
Product: C=[SiH]C(F)CN
Barrier: 2.70 ± 0.02 eV
Reaction energy: +1.77 ± 0.02 eV

Reactant: C[Si@@H]1NC[C@H]1F
Product: C[SiH]1[NH2+]C[C-]1F
Barrier: 3.24 ± 0.02 eV
Reaction energy: +2.44 ± 0.02 eV

---

Reactant: CC(O)=C=CBr
Product: Br.C#CC(C)=O
Barrier: 1.15 ± 0.02 eV
Reaction energy: +0.46 ± 0.02 eV

Reactant: CC(O)=C=CBr
Product: C#CC(C)(O)Br
Barrier: 1.74 ± 0.02 eV
Reaction energy: +0.11 ± 0.02 eV

Reactant: CC(O)=C=CBr
Product: Br.C#CC(=C)O
Barrier: 1.74 ± 0.02 eV
Reaction energy: +0.87 ± 0.02 eV

Reactant: CC(O)=C=CBr
Product: CC(=O)/C=C\Br
Barrier: 1.80 ± 0.02 eV
Reaction energy: -0.95 ± 0.02 eV

Reactant: CC(O)=C=CBr
Product: CC(=O)/C=C/Br
Barrier: 1.89 ± 0.02 eV
Reaction energy: -1.06 ± 0.02 eV

Reactant: CC(O)=C=CBr
Product: CC#CC(O)Br
Barrier: 3.22 ± 0.02 eV
Reaction energy: +0.06 ± 0.02 eV

Reactant: CC(O)=C=CBr
Product: C=C(O)C#CBr.[H][H]
Barrier: 3.46 ± 0.02 eV
Reaction energy: +1.86 ± 0.02 eV

---

Reactant: Cc1n[nH]cc1Cl.O=c1[nH]c(P)cs1
Product: CC1=NNC[C@@]1(Cl)[C@H]1SC(=O)NC1=P
Barrier: 1.68 ± 0.10 eV
Reaction energy: +0.06 ± 0.04 eV

Reactant: Cc1n[nH]cc1Cl.O=c1[nH]c(P)cs1
Product: CC1=NN=C[C@@]1(Cl)[C@]1(P)CSC(=O)N1
Barrier: 1.82 ± 0.04 eV
Reaction energy: +0.47 ± 0.04 eV

Reactant: Cc1n[nH]cc1Cl.O=c1[nH]c(P)cs1
Product: Cc1nn(C2(P)CSC(=O)N2)cc1Cl
Barrier: 1.93 ± 0.04 eV
Reaction energy: -0.57 ± 0.04 eV

---

Reactant: NC1=NOC=CN1O
Product: NC1=NOC(O)C=N1
Barrier: 1.12 ± 0.03 eV
Reaction energy: -1.83 ± 0.03 eV

Reactant: NC1=NOC=CN1O
Product: N#CN.O=C/C=N/O
Barrier: 1.22 ± 0.03 eV
Reaction energy: -1.09 ± 0.03 eV

Reactant: NC1=NOC=CN1O
Product: N=C1NOC=CN1O
Barrier: 2.19 ± 0.03 eV
Reaction energy: +0.30 ± 0.02 eV

Reactant: NC1=NOC=CN1O
Product: NC12NOC=CN1O2
Barrier: 2.51 ± 0.02 eV
Reaction energy: +0.69 ± 0.02 eV

---

Reactant: CCOC1(C(C)(F)S)CC1
Product: CCOC1(C(C)=S)CC1.F
Barrier: 1.86 ± 0.03 eV
Reaction energy: +0.33 ± 0.03 eV

Reactant: CCOC1(C(C)(F)S)CC1
Product: C=C(S)C1(OCC)CC1.F
Barrier: 2.14 ± 0.03 eV
Reaction energy: +0.54 ± 0.03 eV

Reactant: CCOC1(C(C)(F)S)CC1
Product: C=C(F)C1(OCC)CC1.S
Barrier: 2.85 ± 0.03 eV
Reaction energy: +0.92 ± 0.03 eV

Reactant: CCOC1(C(C)(F)S)CC1
Product: C=C.CC(F)(S)C1(O)CC1
Barrier: 3.05 ± 0.03 eV
Reaction energy: +0.70 ± 0.03 eV

Reactant: CCOC1(C(C)(F)S)CC1
Product: CCO/C(CCS)=C(/C)F
Barrier: 3.13 ± 0.03 eV
Reaction energy: -0.25 ± 0.03 eV

Reactant: CCOC1(C(C)(F)S)CC1
Product: C.CCOC1(C(F)=S)CC1
Barrier: 3.93 ± 0.10 eV
Reaction energy: +0.58 ± 0.03 eV

Reactant: CCOC1(C(C)(F)S)CC1
Product: CC(F)=S.CCOC1CC1
Barrier: 4.40 ± 0.03 eV
Reaction energy: +0.82 ± 0.03 eV

---

Reactant: FC1(F)[C@@H]2[C@@H](Cl)[C@@H]21
Product: FC(F)=C/C=C/Cl
Barrier: 1.95 ± 0.02 eV
Reaction energy: -1.11 ± 0.02 eV

Reactant: FC1(F)[C@@H]2[C@@H](Cl)[C@@H]21
Product: FC1(F)C=C(Cl)C1
Barrier: 3.09 ± 0.09 eV
Reaction energy: -1.03 ± 0.02 eV